Computed reactions and barriers (gas phase, no zero-point energy; products apart; closed-shell steps only)

C=[C:1]1C[C:2]1(CN)[NH:3]O>>C=[CH:1]C/[C:2](CN)=[N:3]/O
broken C1–C2, N3–H4; formed C1–H4
ΔE = -29.5 ± 0.6 kcal/mol, barrier 59.5 ± 2.1 kcal/mol

ON[C:2]1([CH2:3][NH2:4])CC1=[CH2:1]>>ON[C:2]1=C([CH3:1])C1.[CH2:3]=[NH:4]
broken C2–C3, N4–H5; formed C1–H5
ΔE = +35.7 ± 0.6 kcal/mol, barrier 64.7 ± 0.6 kcal/mol

ONC1(C[NH2:3])C[C:2]1=[CH2:1]>>ON[C@@]12C[C@:2]1([CH3:1])[NH:3]C2
broken N3–H4; formed C1–H4, C2–N3
ΔE = -0.6 ± 0.6 kcal/mol, barrier 74.2 ± 0.6 kcal/mol


CC[C@:1]([C@H](C)N)([NH2:2])[OH:3]>>CC[C:1](C(C)N)=[O:3].[NH3:2]
broken C1–N2, O3–H4; formed N2–H4
ΔE = +7.1 ± 0.6 kcal/mol, barrier 40.3 ± 0.6 kcal/mol

CC[C@:1]([C@H](C)N)([NH2:2])[OH:3]>>CC[C:1](C(C)N)=[NH:2].[OH2:3]
broken C1–O3, N2–H4; formed O3–H4
ΔE = +12.5 ± 0.6 kcal/mol, barrier 51.6 ± 0.6 kcal/mol

C[C@H](N)[C@:2](N)([CH2:1]C)[OH:3]>>CC(N)[C:2](N)=[O:3].C[CH3:1]
broken C1–C2, O3–H4; formed C1–H4
ΔE = -4.4 ± 0.6 kcal/mol, barrier 77.1 ± 0.6 kcal/mol


C=[C:1]1[CH2:2][CH:3](Br)[C:4]1=O>>Br[CH:3]=[CH2:2].C=[C:1]=[C:4]=O
broken C1–C2, C3–C4
ΔE = +43.5 ± 0.5 kcal/mol, barrier 63.8 ± 0.6 kcal/mol

C=[C:1]1C[CH:2](Br)[C:3]1=O>>C=[CH:1]C[C:2](Br)=[C:3]=O
broken C1–C3, C2–H4; formed C1–H4
ΔE = +7.5 ± 0.5 kcal/mol, barrier 73.2 ± 0.7 kcal/mol

O=C1[C:2](=[CH2:1])C[CH:3]1Br>>O=C1[C@:2]2([CH3:1])C[C@@:3]12Br
broken C3–H4; formed C1–H4, C2–C3
ΔE = +19.9 ± 0.5 kcal/mol, barrier 80.5 ± 0.5 kcal/mol

C=C1C[CH:1](Br)C1=[O:2]>>C=C1C[C:1](Br)=C1[OH:2]
broken C1–H3; formed O2–H3
ΔE = +10.2 ± 0.5 kcal/mol, barrier 82.2 ± 0.5 kcal/mol

O=[C:4]1C(=[CH2:1])[CH2:2][CH:3]1Br>>O=[C:4]=C([CH3:1])/[CH:2]=[CH:3]\Br
broken C2–H5, C3–C4; formed C1–H5
ΔE = -1.2 ± 0.5 kcal/mol, barrier 83.9 ± 2.1 kcal/mol